Isomers by computed energy, kJ/mol (gas phase, no zero-point energy; best shapes found; machine-learned potential, ±3 kJ/mol)

| isomer | energy |
|---|---|
| CC1=C(C)[Si@H](C)C[C@@H]1C | 0 |
| C[C@H]1[Si@H](C)C[C@@H]2C[C@@]21C | 49 |
| C=C/C(C)=C(/C)[SiH](C)C | 67 |
| C/C=C(\C)C(C)=[Si](C)C | 147 |
| C/[SiH]=C(\C)C(C)=C(C)C | 190 |

---

| isomer | energy |
|---|---|
| N[C@H]1C[C@](N)(F)C[C@H]1O | 0 |
| C[C@@](N)(F)C[C@H](N)C=O | 12 |
| C[C@H](N)[C@H](O)CC(=N)F | 35 |
| NCCC(N)(F)CC=O | 36 |
| N=CCC(N)(F)CCO | 45 |

---

| isomer | energy |
|---|---|
| C/C(NC=O)=C(/C)C(C)C | 0 |
| C/C(NC=O)=C(\C)C(C)C | 3 |
| C=C(NC=O)C(C)C(C)C | 6 |
| CC1=NCOC1(C)C(C)C | 7 |
| C=C1NCOC1(C)C(C)C | 57 |
| C=NC(=C)C(C)(O)C(C)C | 96 |
| C=C(NCO)C(=C)C(C)C | 101 |

---

| isomer | energy |
|---|---|
| C[C@]12CC=N[C@@]1(CN)O2 | 0 |
| C=C/N=C(/CN)C(C)=O | 10 |
| C/C=N\C1(C(C)=O)CN1 | 33 |

---

| isomer | energy |
|---|---|
| CCC(=S)C(C)O | 0 |
| C/C=C(\S)C(C)O | 11 |
| CC[C@]1(S)O[C@@H]1C | 63 |

---

| isomer | energy |
|---|---|
| CO/C=C/C(F)NC(=O)F | 0 |
| COCC/C(F)=N\C(=O)F | 22 |
| COC[C@H]1OC(F)=N[C@@H]1F | 63 |
| COCC(F)/C=N\C(=O)F | 72 |